Easiest reactions found, calculated (gas phase, no zero-point energy; products apart; machine-learned potential, ±0.7 kcal/mol)

# FC1=CCC=CC1
→ Fc1ccccc1.[H][H]: barrier 54.6 kcal/mol, ΔE = 2.3 kcal/mol  (loss of hydrogen)
→ F[C@]12C=CC[C@H]1C2: barrier 67.9 kcal/mol, ΔE = 15.9 kcal/mol
→ F[C@]12CC=C[C@H]1C2: barrier 71.1 kcal/mol, ΔE = 15.6 kcal/mol
→ F[C@H]1C=C[C@H]2C[C@@H]12: barrier 75.9 kcal/mol, ΔE = 14.2 kcal/mol
→ C1=CC=CCC=1.F: barrier 92.5 kcal/mol, ΔE = 57.6 kcal/mol  (loss of hydrogen fluoride)

# CCO[C@](C)(F)[C@](C)(N)O
→ CCOC(C)(F)C(C)=O.N: barrier 41.6 kcal/mol, ΔE = 10.6 kcal/mol  (loss of ammonia)
→ CC(N)=O.C[C]OCC.F: barrier 53.8 kcal/mol, ΔE = 60.7 kcal/mol
→ C=C(N)C(C)(F)OCC.O: barrier 59.5 kcal/mol, ΔE = 15.8 kcal/mol  (loss of water)
→ CCOC(C)(F)C(C)=N.O: barrier 62.1 kcal/mol, ΔE = 13.7 kcal/mol  (loss of water)
→ [CH2-][C@@]([NH3+])(O)[C@@](C)(F)OCC: barrier 73.0 kcal/mol, ΔE = 69.6 kcal/mol  ([1,3] hydrogen shift)
→ C=C(O)C(C)(F)OCC.N: barrier 73.2 kcal/mol, ΔE = 20.8 kcal/mol  (loss of ammonia)
→ CC(=O)C(C)(N)O.CCF: barrier 74.2 kcal/mol, ΔE = 9.3 kcal/mol
→ C.CCOC(C)(F)C(N)=O: barrier 79.0 kcal/mol, ΔE = -2.7 kcal/mol  (loss of methane)